[1,5] hydrogen shift, calculated barrier and reaction energy (gas phase, no zero-point energy; closed-shell steps only; ±3 kJ/mol)

(barrier, reaction energy; kJ/mol)
CC(=S)C(N)C=N → C=C([S-])C(N)C=[NH2+]: 130, 120
SCC1=CCN=C1Cl → SCC1=C(Cl)N=CC1: 134, 14
CNC(=O)N=C(C)C → C=C(C)/N=C(\O)NC: 138, 63
C=C1NC(S)C(O)=C1F → CC1=[NH+]C([S-])C(O)=C1F: 169, 16
CN/C(C)=C(F)/C=N\S → C=C(NC)/C(F)=C\NS: 197, 30
C=C(N)N(C)C#CC → C=C([NH-])[N+](C)=C=CC: 217, 155
O=c1cc(CO)cc[nH]1 → O=C1CC(CO)=CC=N1: 302, 97
O=c1cc(Cl)cc[nH]1 → O=C1CC(Cl)=CC=N1: 306, 97
CC(=C=S)C1=CCC1=O → C/C(C=S)=C1\C=CC1=O: 367, -12
O=c1ccoc(CF)c1 → OC1=C/C(=C/F)OC=C1: 441, 84